Calculated reaction energies (electronic energies, gas phase; reactants and products apart; closed-shell steps only; machine-learned potential, ±0.6 kcal/mol)

product, reaction energy (kcal/mol)

Start: BO.N#CCO
N#CCO[BH2-][OH2+]	-8.7  (addition)
OB/N=C/CO	-34.5  (addition)
N=C(BO)CO	-18.8  (addition)
BOC(=N)CO	-7.0  (addition)
CC#N.OBO	-58.6

---

Start: CC#CCO.CNC
CNC/C(C)=C/CO	-35.0  (addition)

---

Start: C=CC=C.C[Si](C)(C)CO
C=CC(C)OC[Si](C)(C)C	-16.4  (addition)
C/C=C/COC[Si](C)(C)C	-14.6  (addition)

---

Start: COC(=S)CS(C)=O
CO/C([S-])=C/[S+](C)O	+11.7  ([1,3] hydrogen shift)
C=C(S)OC.C=S=O	+31.4
[CH2-][S+](O)CC(=S)OC	+28.3  ([1,3] hydrogen shift)
CSC(=O)CS(C)=O	-13.5  ([1,3] shift of a group)
COC(=O)SCSC	-28.4
CO/C(S)=C/S(C)=O	+13.3  ([1,3] hydrogen shift)
COC1SC1S(C)=O	+14.2